[1,3] hydrogen shift, calculated barrier (gas phase, no zero-point energy; closed-shell steps only; machine-learned potential, ±0.6 kcal/mol)

(barrier; kcal/mol)
CC(N)(S)CCCN → CC([NH3+])([S-])CCCN: 31.0
NC(=O)[C@@H]1CC=C=C[C@H]1F → N=C(O)[C@@H]1CC=C=C[C@H]1F: 47.3
CC1CC(P)=COC1=O → CC1=C(O)OC=C(P)C1: 76.3
C=C(S)C(=N)CN → CC(=S)C(=N)CN: 58.1
CC(=O)SC(Br)NC=C(P)P → CC(=O)SC(Br)N/C=C(\[PH-])[PH3+]: 49.5
C=CCOC(=S)PC → C=CCO/C(S)=P\C: 41.8